Calculated relative energies of isomers, kcal/mol (electronic energies, gas phase; best shapes found; ±0.4 kcal/mol)

| isomer | energy |
|---|---|
| C/N=C(\Cl)CP | 0.0 |
| C=C(Cl)N(C)P | 9.7 |
| C/C(Cl)=[N+](/C)[PH-] | 19.5 |